Computed reactions, easiest found (electronic energies, gas phase; products apart; closed-shell steps only; machine-learned potential)

# CC(C)SC(=S)ON
1. CC(C)SC(=O)SN; energy change -41 ± 1 kcal/mol   activation energy 38 ± 2 kcal/mol  ([1,3] shift of a group)
2. C=CC.NOC(=S)S; energy change 27 ± 1 kcal/mol   activation energy 48 ± 1 kcal/mol  (loss of propene)
3. CC(C)SC1(S)NO1; energy change 20 ± 1 kcal/mol   activation energy 61 ± 1 kcal/mol
4. CC(C)ON.S=C=S; energy change 3 ± 1 kcal/mol   activation energy 63 ± 1 kcal/mol

# C=C1CNC(C)(N)C1=C
1. C=C(CN)C(=C)C(C)=N; energy change 10 ± 1 kcal/mol   activation energy 58 ± 1 kcal/mol
2. C=C1CN=C(C)C1=C.N; energy change 4 ± 1 kcal/mol   activation energy 58 ± 1 kcal/mol  (loss of ammonia)
3. C=C1CN[C@]2(N)C[C@]12C; energy change 7 ± 1 kcal/mol   activation energy 76 ± 2 kcal/mol
4. C.C=C1CNC(=N)C1=C; energy change 5 ± 1 kcal/mol   activation energy 84 ± 2 kcal/mol  (loss of methane)
5. C=C1CN2[C@](C)(N)[C@@]12C; energy change 30 ± 1 kcal/mol   activation energy 92 ± 1 kcal/mol

# CS/C(Br)=C(\C)C(O)(F)S
1. CS/C(Br)=C(\C)C(=O)S.F; energy change -2 ± 1 kcal/mol   activation energy 37 ± 1 kcal/mol  (loss of hydrogen fluoride)
2. CS/C(Br)=C(\C)C(O)=S.F; energy change 0 ± 1 kcal/mol   activation energy 37 ± 1 kcal/mol  (loss of hydrogen fluoride)
3. CS/C(Br)=C(\C)C(=O)F.S; energy change -1 ± 1 kcal/mol   activation energy 40 ± 1 kcal/mol  (loss of hydrogen sulfide)
4. CS/C(Br)=C(\C)C(F)=S.O; energy change 11 ± 1 kcal/mol   activation energy 42 ± 1 kcal/mol  (loss of water)
5. CS[C@H](Br)[C@]1(C)S[C@@]1(O)F; energy change -5 ± 1 kcal/mol   activation energy 58 ± 1 kcal/mol
6. CS[C@]1(Br)[C@@](O)(F)[C@@]1(C)S; energy change 12 ± 1 kcal/mol   activation energy 63 ± 2 kcal/mol

# CCC1(Cl)COCP/C1=N/O
1. C=P/C(=N/O)C(Cl)(CC)CO; energy change 9 ± 1 kcal/mol   activation energy 54 ± 1 kcal/mol